Isomers by computed energy, kJ/mol (electronic energies, gas phase; best shapes found)

| isomer | energy |
|---|---|
| CC1(O)C(=O)CCCC1=O | 0 |
| C/C(O)=C1/CCCC(=O)O1 | 16 ± 2 |
| C=C1OC(=O)CCC1(C)O | 20 ± 2 |
| C=C(OC(=O)CC)C(C)=O | 28 ± 2 |
| C/C(O)=C(\O)CCC=C=O | 147 ± 2 |

| isomer | energy |
|---|---|
| CC1=NC[C@@H](N)[C@@H](N)C1(C)C | 0 |
| C/C(=N/CC(N)C=N)C(C)C | 68 ± 3 |
| CC1(C)[C@@H]2N[C@@]1(C)NC[C@H]2N | 72 ± 3 |
| C/C(=N/CCN)C(C)(C)C=N | 98 ± 3 |
| C/C(=N/CC=N)C(C)(C)CN | 105 ± 3 |
| C/N=C(/C)C(C)(C)C(N)C=N | 107 ± 3 |

| isomer | energy |
|---|---|
| CC(C)=NC(=O)CC=N | 0 |
| C=C/N=C(/O)N=C(C)C | 25 ± 3 |
| C=C/N=C(\O)N=C(C)C | 38 ± 3 |
| C=C(C)/N=C(\O)CC=N | 40 ± 3 |
| CC(C)=NC1(O)CC=N1 | 108 ± 3 |

| isomer | energy |
|---|---|
| CC1=CC12C(=O)SN2C | 0 |
| C=NSC(=O)C1=C(C)C1 | 22 ± 3 |
| CC1(CN=S)CC1=C=O | 54 ± 9 |
| C=NS/C(O)=C1\CC1=C | 60 ± 3 |
| C=NS/C(O)=C1C=C/1C | 101 ± 3 |